Calculated relative energies of isomers, eV (gas phase, no zero-point energy; best shapes found; from a machine-learned potential, ±0.02 eV)

isomer,energy
C=CCP(=O)(O)O,0.00
C=CCP(=O)([O-])[OH2+],1.37
C=CC=P(O)(O)O,1.66
OP1(O)=CCCO1,1.69
OP1(O)(O)C=CC1,1.86
OP12(O)CC1CO2,2.63

---

isomer,energy
C[C@H](O[C@@H](O)C=O)C(C)(C)O,0.00
C[C@@H](O)C(C)(C)O[C@@H](O)C=O,0.06
CC(O/C(O)=C\O)C(C)(C)O,0.42

---

isomer,energy
CCC/C(C)=C\S[SiH3],0.00
C[C@H]1CCC[C@@]1([SiH3])S,0.12
CCC/C(C)=C(\[SiH3])S,0.59
CCCC(C)C([SiH3])=S,0.69
CC(C=S)CCC[SiH3],0.75
CCCC(C)C(=[SiH2])S,1.58

---

isomer,energy
CC(F)SCC#N,0.00
CSC(C)(F)C#N,0.11
C/C(F)=C(\N)C=S,0.44
CC1(F)SCC1=N,0.46
CC(=S)C(=N)CF,0.66

---

isomer,energy
C=C/C(C)=C\C=C(C)C,0.00
C#CC(C)(C)C/C=C/C,0.91
C=CC(C)C1=CC1(C)C,1.72

---

isomer,energy
C=C1CCP(=O)(O)O1,0.00
C#CCCP(=O)(O)O,0.88
C#CCC=P(O)(O)O,2.80
C#CC1CP1(O)(O)O,3.22
C=C=COP(=C)(O)O,3.26
O[PH]1(O)CC=C=CO1,3.85

---

isomer,energy
O=P(O)(O)CBr,0.00
O=P(O)(Br)CO,0.72
O=P([O-])([OH2+])CBr,1.40
OP(O)(O)=CBr,1.81
OP1(O)(Br)CO1,1.82

---

isomer,energy
C=C1OCCP1F,0.00
FCC1=PCCO1,1.04
O=C(CF)P1CC1,1.20
C=C/P=C(\O)CF,1.60
O/C(=C/F)P1CC1,1.75

---

isomer,energy
CC(=S)C(=N)C(C)(C)C,0.00
C=C(S)C(=N)C(C)(C)C,0.15
C=C1SC1(N)C(C)(C)C,0.30
C=C([S-])C(=[NH2+])C(C)(C)C,0.51
CC(C)(C)C1=C(S)CN1,0.73

---

isomer,energy
CC1SCCCN1C,0.00
C=CCSC(C)NC,0.80
C=CSCCCNC,0.87
C=CCN(C)C(C)S,0.94
C=[N+](CCC)C(C)[S-],1.55
C/C=[N+](\C)CCC[S-],1.94